Computed reactions and their energies (gas phase, electronic energies; products apart; from a machine-learned potential, ±0.6 kcal/mol)

**CCC(N)CB(C)C#N**
* CCC([NH3+])/C=[B-](\C)C#N, ΔE = 27 kcal/mol
* CB(C)C#N.CCC=N, ΔE = 17 kcal/mol
* CCC1CB(C)C(=N)N1, ΔE = 3 kcal/mol
* C[CH-]C([NH3+])CB(C)C#N, ΔE = 72 kcal/mol
* C/C=C\CB(C)C#N.N, ΔE = 14 kcal/mol